Hydrogen shift, carried by another molecule, calculated reaction energy (gas phase, no zero-point energy; reactants and products apart; closed-shell steps only; ±0.8 kcal/mol)

(reaction energy; kcal/mol)
OCO/C=C/Br.Oc1ccco1>>O=C1CC=CO1.OCO/C=C/Br  -10.2
CC1NC(=O)S1.CSc1cc(C)no1>>CC1N=C(O)S1.CSc1cc(C)no1  16.6
C/C(O)=C(\P)Br.C=CC1(F)CN1>>C=CC1(F)CN1.CC(=O)C(P)Br  -3.5
CCSC(O)F.N#CCCP>>CCSC(O)F.N=C=CCP  26.8